Ring closure (ring of 4): 6 computed examples (gas phase, electronic energies; closed-shell steps only; machine-learned potential, ±3 kJ/mol)

barrier, reaction energy in kJ/mol
CC/C=C(\N)C#CCN | CC/C=C1/[C-]=C(CN)[NH2+]1 | 261 | +254
C=CC(=C(C)C)N(C)CC | CCN(C)C1=CCC1(C)C | 157 | -5
N=C=C(/C=C\S)CCl | N=C1C(CCl)=CC1S | 146 | -5
C=C(F)/C(N)=C(\C)CC | CCC1(C)CC(F)=C1N | 173 | +19
C=CC(=C)BC(C)=O | CC(=O)BC1=CCC1 | 170 | +35
C/C=C(Cl)\C(CC)=N\C | CCC1=C(Cl)C(C)N1C | 185 | +46